Loss of methanol, calculated (electronic energies, gas phase; products apart; closed-shell steps only; from a machine-learned potential, ±0.6 kcal/mol)

(barrier, reaction energy; kcal/mol)
CC[C@](C)(OC)[C@H](C)F → C/C=C(\C)C(C)F.CO: 67.8, 15.8
C#C[C@]1(C)[SiH2][C@]1(C)OC → C#CC1(C)[SiH2]C1=C.CO: 73.1, 20.2
CON1C(=O)[SiH2]NCC1C=O → CO.O=CC1=NC(=O)[SiH2]NC1: 60.1, -11.2
COC(S)NC=O → CO.O=CNC=S: 44.3, 7.9
CC=C=C(O)C(CC)OC → CC#C/C(O)=C\CC.CO: 74.2, 13.3
C/C(=N/O)C(=O)CO → CC(=C=O)N=O.CO: 72.9, 39.1
COC1CN(C)C(=O)N1 → CN1CC=NC1=O.CO: 57.9, 22.3
C#C/C(=C/N)C(O)OC → C#C/C(C=O)=C/N.CO: 48.6, 4.0
CC[C@](C)(S)[C@@H](N)OC → CCC(C)(S)C=N.CO: 56.8, 16.0
C=CC1(OC)NN1 → C=CC1=NN1.CO: 62.3, 26.6